Lowest calculated barriers found (electronic energies, gas phase; products apart; closed-shell steps only; machine-learned potential)

**CNCC(C)CS**

| product | barrier (kcal/mol) | reaction energy (kcal/mol) |
|---|---|---|
| C=C(C)CS.CN | 67.5 ± 0.6 | 15.8 ± 0.5 |
| C=N.CC(C)CS | 89.9 ± 2.1 | 14.1 ± 0.5 |
| CCC(S)CNC | 92.6 ± 0.5 | -0.8 ± 0.5 |